Isomers, calculated energies in eV (gas phase, no zero-point energy; best shapes found)

| isomer | energy |
|---|---|
| C=C(C)C(=C)CCC | 0.00 |
| CC=C=C(C)CCC | 0.56 ± 0.01 |
| CCCC(C)=C1CC1 | 0.81 ± 0.01 |

| isomer | energy |
|---|---|
| N=[N+]([O-])/C(=N\O)C(S)S | 0.00 |
| O=N/C(=N/NO)C(S)S | 0.63 ± 0.03 |
| O/N=C(/C(S)S)N1NO1 | 1.97 ± 0.03 |
| ON[C@@]1(N2NO2)S[C@H]1S | 2.17 ± 0.03 |

| isomer | energy |
|---|---|
| CCC1=NC(=O)SC1(O)Cl | 0.00 |
| CCC(O)(N=C=O)C(=S)Cl | 0.26 ± 0.03 |
| CC[C@@]1(N=C=O)O[C@@]1(S)Cl | 0.95 ± 0.03 |
| CC/C(O)=C(/Cl)SOC#N | 1.73 ± 0.03 |

| isomer | energy |
|---|---|
| FCNC1=NBNC1 | 0.00 |
| CNBN(C#N)CF | 0.16 ± 0.02 |
| CNBN=C=NCF | 0.46 ± 0.02 |
| C=N/C(F)=N/BNC | 0.75 ± 0.02 |
| CNBNC1=NC1F | 1.22 ± 0.02 |

| isomer | energy |
|---|---|
| CC[C@@](O)(F)[C@@H](C)C=O | 0.00 |
| CCC(O)(F)/C(C)=C/O | 0.36 ± 0.03 |
| CC[C@]1(F)O[C@H](O)[C@@H]1C | 0.51 ± 0.03 |

| isomer | energy |
|---|---|
| [S-]CC(Cl)c1cccs1 | 0.00 |
| SC[C-](Cl)c1cccs1 | 1.03 ± 0.03 |
| Cl[C@@H]1CS[C@@H]2[CH-]C=C1S2 | 1.89 ± 0.03 |

| isomer | energy |
|---|---|
| CC(=C=CF)C=P | 0.00 |
| CC1(C#CF)CP1 | 0.65 ± 0.02 |
| CC1=C=C(F)PC1 | 0.74 ± 0.02 |

| isomer | energy |
|---|---|
| C/C(O)=C(\P)CC(=N)F | 0.00 |
| C/C(P)=C(C)\C(F)=N\O | 1.66 ± 0.03 |
| CC1=C(P)CC1(F)NO | 2.23 ± 0.03 |
| C=C(P)/C(C)=C(/F)NO | 2.23 ± 0.03 |
| CC(=C=P)C(C)(F)NO | 2.29 ± 0.03 |
| C[C@@]12ON[C@]1(F)C[C@H]2P | 2.65 ± 0.03 |

| isomer | energy |
|---|---|
| CC1=CC=NCC1S | 0.00 |
| CC1=CCN=CC1S | 0.09 ± 0.03 |
| CC1=CCNC=C1S | 0.12 ± 0.02 |
| CC1=C(S)CN2CC12 | 0.85 ± 0.02 |

| isomer | energy |
|---|---|
| OB(O)c1ccc(-c2ccncc2)[nH]1 | 0.00 |
| OB(O)C1C=CC(c2ccncc2)=N1 | 0.77 ± 0.04 |
| OB(O)C1=NC(c2ccncc2)C=C1 | 1.00 ± 0.04 |